Loss of water: 15 computed examples (electronic energies, gas phase; products apart; closed-shell steps only)

(reaction energy; eV)
C=C(C)CC(O)(O)SC>>C=C(C)CC(=O)SC.O  -0.10 ± 0.03
CCC(O)(O)B(O)O>>CCC(=O)B(O)O.O  0.31 ± 0.02
COc1ccc(CC(O)(O)Br)cc1>>COc1ccc(CC(=O)Br)cc1.O  0.23 ± 0.04
NCCC(O)(O)c1ccc(N)cc1>>NCCC(=O)c1ccc(N)cc1.O  0.18 ± 0.04
CC#CC(O)(O)Cc1ccc(F)cc1>>CC#CC(=O)Cc1ccc(F)cc1.O  0.34 ± 0.04
CC(C)C(O)(O)CS>>CC(C)C(=O)CS.O  0.45 ± 0.02
C=C(C)CC(O)(O)c1ccc(C#N)cc1>>C=C(C)CC(=O)c1ccc(C#N)cc1.O  0.40 ± 0.05
N#CCC(O)(O)C1CC1>>N#C/C=C(/O)C1CC1.O  0.63 ± 0.03
CC(O)(O)C1CCC1>>C=C(O)C1CCC1.O  0.86 ± 0.01
Cc1ccc(C(C)(O)O)cc1>>C=C(O)c1ccc(C)cc1.O  0.77 ± 0.02
OC(O)CC(F)F>>O.O/C=C/C(F)F  0.87 ± 0.02
OC(O)(CCl)CC(F)F>>O.O/C(=C/C(F)F)CCl  0.96 ± 0.03
CCC(=S)C(C)(C)C(C)O>>C=CC(C)(C)C(=S)CC.O  0.67 ± 0.03
OCC(O)(O)CCl>>O.O/C=C(\O)CCl  0.74 ± 0.02
OC(O)(CCF)C(F)F>>O.OC(CCF)=C(F)F  1.23 ± 0.03